Easiest calculated reactions found for CS(=O)(=O)C1C=CCC1, by partner (gas phase, no zero-point energy; relative to separate molecules; ±0.8 kcal/mol)

barrier and reaction energy in kcal/mol
diazomethane → CS(=O)(=O)[C@H]1CC[C@H]2N=NC[C@H]21   13.3   -37.1
dimethylborane → CB(C)[C@H]1CCC[C@@H]1S(C)(=O)=O   2.3   -32.5
hydrogen sulfide → CS(=O)(=O)[C@H]1CC[C@H](S)C1   45.7   -19.9
formaldehyde oxide → CS(=O)(=O)[C@H]1CC[C@H]2OOC[C@H]21   -3.0   -66.0
hydrogen chloride → CS(=O)(=O)[C@H]1CC[C@H](Cl)C1   35.4   -19.1
imidazole → CS(=O)(=O)[C@H]1CC[C@@H]2[C@H]1[C@H]1C=N[C@@H]2N1   38.5   -4.8